Calculated reactions, lowest barriers found (gas phase, no zero-point energy; reactants and products apart; closed-shell steps only)

C=C=C1C[C@H](O)O[C@H]1N
- C=C=C(C=N)CC(O)O: activation energy 45.7 ± 0.6 kcal/mol, energy change 2.6 ± 0.7 kcal/mol
- C=C=C(CC=O)C(N)O: activation energy 46.6 ± 0.6 kcal/mol, energy change 7.4 ± 0.6 kcal/mol
- CC#CCC(O)OC=N: activation energy 49.4 ± 0.6 kcal/mol, energy change 2.6 ± 0.6 kcal/mol
- C=CC(=C)C(N)OC=O: activation energy 55.8 ± 0.6 kcal/mol, energy change -15.4 ± 0.6 kcal/mol

---

COC1=C(F)SC1
- C=C(OC)C(F)=S: activation energy 27.4 ± 0.5 kcal/mol, energy change -12.6 ± 0.5 kcal/mol
- COC1[CH-][S+]=C1F: activation energy 67.0 ± 0.5 kcal/mol, energy change 44.3 ± 0.5 kcal/mol

---

C=C=C1O[C@H](C)[C@@]1(Cl)C(=O)F
- C=C=C=C(Cl)C(=O)F.CC=O: activation energy 48.0 ± 0.8 kcal/mol, energy change 12.7 ± 0.8 kcal/mol
- C=C(Cl)C1=C(C(=O)F)C(C)O1: activation energy 52.8 ± 2.2 kcal/mol, energy change -21.2 ± 0.8 kcal/mol
- C#CC1=C(C(=O)F)C(C)O1.Cl: activation energy 54.5 ± 0.8 kcal/mol, energy change 10.7 ± 0.8 kcal/mol
- C/C=C(\Cl)C(=O)F.C=C=C=O: activation energy 56.6 ± 0.8 kcal/mol, energy change 6.3 ± 0.8 kcal/mol
- C=C=C(OC=C)/C(Cl)=C(/O)F: activation energy 69.3 ± 0.8 kcal/mol, energy change 21.7 ± 0.8 kcal/mol

---

C[C@](F)(CN)O[C@H]1C=N1
- C[C@]1(F)CN[C@H]2N[C@H]2O1: activation energy 39.9 ± 0.7 kcal/mol, energy change -18.8 ± 0.6 kcal/mol
- C[C@]1(F)CN[C@H](C=N)O1: activation energy 44.1 ± 2.1 kcal/mol, energy change -36.8 ± 0.7 kcal/mol
- [C-]#[N+]COC(C)(F)CN: activation energy 47.7 ± 0.6 kcal/mol, energy change -14.6 ± 0.6 kcal/mol
- C=C(CN)OC1C=N1.F: activation energy 55.1 ± 0.6 kcal/mol, energy change 22.2 ± 0.6 kcal/mol
- C/C(=C\N)OC1C=N1.F: activation energy 56.1 ± 0.6 kcal/mol, energy change 21.3 ± 0.6 kcal/mol
- C/C(F)=C\N.OC1C=N1: activation energy 77.3 ± 0.6 kcal/mol, energy change 25.9 ± 0.6 kcal/mol

---

CCN(O)C(C)(Cl)C#N
- CC/[N+]([O-])=C(\C)C#N.Cl: activation energy 13.3 ± 0.6 kcal/mol, energy change 12.0 ± 0.6 kcal/mol
- CC(Cl)=C=N.CCN=O: activation energy 61.3 ± 0.6 kcal/mol, energy change 49.8 ± 0.6 kcal/mol
- CC/N=C(\C)Cl.N#CO: activation energy 68.8 ± 0.7 kcal/mol, energy change -8.6 ± 0.6 kcal/mol
- CN(CO)C(C)(Cl)C#N: activation energy 96.0 ± 0.6 kcal/mol, energy change -26.1 ± 0.6 kcal/mol

---

C[C@H]1C[SiH2]S[C@]12CO2
- C[C@H]1C[SiH2]S[C@H]1C=O: activation energy 46.2 ± 2.1 kcal/mol, energy change -20.3 ± 0.6 kcal/mol
- CC1C[SiH-][S+]2OCC12: activation energy 72.9 ± 0.6 kcal/mol, energy change 43.5 ± 0.6 kcal/mol

---

C=CCSCO.CC1=CC(N)N1
- CC1(CCCSCO)C=C(N)N1: activation energy 40.7 ± 0.8 kcal/mol, energy change -27.6 ± 0.8 kcal/mol

---

C=NCC(Cl)CCC
- C=N/C=C/CCC.Cl: activation energy 55.8 ± 0.6 kcal/mol, energy change 16.4 ± 0.6 kcal/mol
- C=NC/C=C\CC.Cl: activation energy 58.9 ± 0.6 kcal/mol, energy change 21.8 ± 0.6 kcal/mol
- C=NC/C=C/CC.Cl: activation energy 59.0 ± 0.6 kcal/mol, energy change 20.4 ± 0.6 kcal/mol
- C=NC.CC/C=C/Cl: activation energy 60.4 ± 0.6 kcal/mol, energy change 27.0 ± 0.6 kcal/mol
- C=NC.CC/C=C\Cl: activation energy 60.5 ± 0.6 kcal/mol, energy change 26.6 ± 0.6 kcal/mol
- C=C(Cl)CCC.C=N: activation energy 66.6 ± 0.6 kcal/mol, energy change 20.9 ± 0.6 kcal/mol
- CC[C@H]1CNC[C@@H]1Cl: activation energy 96.7 ± 0.6 kcal/mol, energy change -11.7 ± 0.6 kcal/mol